Computed reactions and their energies (gas phase, electronic energies; products apart; machine-learned potential, ±0.6 kcal/mol)

{
 "reactant": "COC1(C)C=CCSC1",
 "reactions_kcal_mol": [
  {
   "product": "C=O.CC1=CCCSC1",
   "reaction_energy": 9.6,
   "type": "loss of formaldehyde"
  },
  {
   "product": "C=C1C=CCSC1.CO",
   "reaction_energy": 14.5,
   "type": "loss of methanol"
  },
  {
   "product": "C=CCC(C)(C=S)OC",
   "reaction_energy": 19.5
  },
  {
   "product": "CC1=C=CCSC1.CO",
   "reaction_energy": 48.6,
   "type": "loss of methanol"
  }
 ]
}